Computed reactions, easiest found (gas phase, no zero-point energy; closed-shell steps only)

# CC(=O)N(C)CC1CCC1

| product | reaction energy (eV) | barrier (eV) |
|---|---|---|
| C=C(CC)CN(C)C(C)=O | -0.26 ± 0.03 | 3.40 ± 0.09 |
| C=CCCCN(C)C(C)=O | -0.14 ± 0.03 | 4.14 ± 0.09 |